Addition: 25 computed examples (gas phase, electronic energies; relative to separate molecules; closed-shell steps only; machine-learned potential)

(barrier; kJ/mol)
- Br.C#CCC1CO1 → Br/C=C/CC1CO1: 177 ± 2
- CO.O=C(O)CC1CO1 → COC(O)(O)CC1CO1: 154 ± 2
- Nc1ccccc1.O=CC1CO1 → N[C@@H]1C=C[C@@H]([C@H]2O[C@H]2C=O)C=C1: 323 ± 4
- C=C1CCCN1.C=NP(C)CO → CP(CO)NCCC1=NCCC1: 58 ± 4
- C=C(C)C1CO1.c1c[nH]cn1 → C/C(CC1NC=CN1)=C1\CO1: 245 ± 3
- COc1ccc(C2CO2)cc1.F → CO[C@]1(F)C=CC([C@H]2CO2)=CC1: 221 ± 4
- C1=CCC=C1.OCCC1CO1 → OCC[C@H]1O[C@H]1[C@H]1C=CCC1: 223 ± 2
- C=P.c1coc(C2CO2)c1 → C=P[C@]1([C@@H]2CO2)C=CCO1: 150 ± 3
- C=CC=C.[SiH3]C1CO1 → C=C[C@H](C)[SiH2][C@H]1CO1: 234 ± 2
- C#CC1CO1.c1ccoc1 → C#C[C@]1([C@@H]2C=CCO2)CO1: 252 ± 2
- C=C1SC1(C)Br.NC1=NCC1=O → C[C@]1(Br)S[C@@]1(C)N1CC(=O)C1=N: 188 ± 4
- O=CC(S)Br.SCN1C=C1Cl → SCN1CC1(Cl)O/C=C(/S)Br: 100 ± 3
- C#CC1CO1.c1cc[nH]c1 → C(=CC1C=CNC1)=C1CO1: 194 ± 3
- [SiH4].c1csc(C2CO2)c1 → [SiH3][C@]1([C@H]2CO2)C=CCS1: 196 ± 3
- FCC1CO1.Nc1ccccc1 → NC1([C@H](F)[C@H]2CO2)C=CCC=C1: 305 ± 4
- C1O[C@H]1[C@H]1CO1.C=C/C=C/OC → C/C=C\[C@@H](OC)[C@]1([C@H]2CO2)CO1: 223 ± 3
- C=CC=C.c1coc(C2CO2)c1 → C=C=CC[C@H]1CC=C([C@H]2CO2)O1: 198 ± 2
- O=[N+]([O-])C1CO1.S → [O-][N+](O)(S)C1CO1: 178 ± 2
- C=CCC1CO1.F → C[C@H](F)C[C@@H]1CO1: 177 ± 2
- CS.c1coc(C2CO2)c1 → CS[C@H]1C=CO[C@@H]1[C@H]1CO1: 210 ± 9
- C=CC=C.COC(=O)C1CO1 → C=C[C@H](C)[C@H]1O[C@@H]1C(=O)OC: 256 ± 9
- N#CC1CO1.c1ccncc1 → C(=NC1C=CC=CN1)=C1CO1: 230 ± 3
- C/C=C(\Cl)CN.CCC([SiH3])S → CC[C@H](S)[SiH2][C@@H](C)[C@H](Cl)CN: 254 ± 4
- CC(=O)C1CO1.F → C[C@](O)(F)[C@@H]1CO1: 141 ± 2
- BrC1CO1.C=C/C=C/OC → COC/C=C\CC1(Br)CO1: 236 ± 3